Calculated reaction path (electronic energies, gas phase; machine-learned potential, ±0.6 kcal/mol)

C[C@H]1S[C]C2=C(N)[C@]21Cl → C/C=C(/Cl)C(N)=C=C=S

15
reactant, positions in Å
C -0.13 -1.26 -1.26
C 0.08 -1.25 0.25
S 1.95 -1.20 0.60
C 2.13 0.32 1.23
C 0.80 0.85 1.28
C -0.15 1.34 0.49
N -0.44 2.14 -0.55
C -0.40 -0.02 0.99
Cl -1.60 -0.33 2.26
H 0.28 -0.36 -1.71
H -1.20 -1.32 -1.48
H 0.36 -2.13 -1.71
H -0.32 -2.15 0.72
H -1.42 2.25 -0.77
H 0.10 2.98 -0.64

15
transition state, 7.1 kcal/mol above the reactant
C -0.12 -1.15 -1.34
C -0.12 -1.25 0.17
S 1.91 -1.45 0.60
C 2.17 0.08 1.06
C 1.06 0.86 1.13
C -0.06 1.27 0.54
N -0.55 2.23 -0.25
C -0.50 -0.06 0.91
Cl -1.26 -0.31 2.48
H 0.41 -0.26 -1.67
H -1.14 -1.11 -1.73
H 0.38 -2.01 -1.78
H -0.60 -2.14 0.55
H -1.54 2.27 -0.39
H -0.03 3.09 -0.36

15
product, -56.4 kcal/mol relative to the reactant
C -0.11 -1.32 -1.45
C -1.17 -0.93 -0.47
S 3.67 -0.92 -0.15
C 2.35 -0.12 0.19
C 1.31 0.53 0.46
C 0.05 0.93 0.73
N -0.22 2.14 1.26
C -1.11 0.05 0.45
Cl -2.53 0.36 1.41
H 0.46 -0.47 -1.79
H -0.58 -1.81 -2.30
H 0.59 -2.02 -1.00
H -2.10 -1.47 -0.50
H -1.15 2.37 1.55
H 0.55 2.72 1.53

Bond lengths, start to saddle to product (Å; atoms in order): C2–S3 1.90, 2.09, 4.85; C5–C8 1.51, 1.82, 2.46